Partners for O=C1C=CC(=O)C=C1: lowest calculated barriers found (gas phase, electronic energies; relative to separate molecules)

ozone: O=C1C=CC(=O)[C@@H]2OOO[C@H]12, barrier 6.0 ± 0.5 kcal/mol, ΔE -42.0 ± 0.5 kcal/mol
N,N-dimethylvinylamine: CN(C)[C@@H]1C[C@@H]2C(=O)C=CC(=O)[C@@H]21, barrier 24.7 ± 0.9 kcal/mol, ΔE -14.6 ± 0.9 kcal/mol
hydroxylamine: O=C1C=CC(O)(NO)C=C1, barrier 33.4 ± 0.7 kcal/mol, ΔE -8.7 ± 0.7 kcal/mol
nitric acid: O=C1C=CC(=O)[C@@H]2ON(O)O[C@H]12, barrier 33.6 ± 0.8 kcal/mol, ΔE +3.8 ± 0.9 kcal/mol